Calculated start, saddle point and product (electronic energies, gas phase; from a machine-learned potential, ±3 kJ/mol)

O=C(S)CC1CC1=O → O=C1CC1CC(O)=S ([1,3] hydrogen shift)

Start (Å)
O 0.370 2.130 1.056
C 0.664 1.672 -0.015
S 1.138 2.676 -1.411
C 0.715 0.186 -0.312
C -0.164 -0.594 0.630
C -0.519 -2.083 0.288
C -1.507 -0.999 0.203
O -2.614 -0.666 -0.104
H 1.053 3.822 -0.726
H 0.431 0.012 -1.352
H 1.759 -0.120 -0.210
H -0.023 -0.379 1.682
H -0.134 -2.492 -0.638
H -0.565 -2.776 1.116

Saddle point (Å), 132 kJ/mol above the start
O 0.437 2.232 0.741
C 0.749 1.632 -0.331
S 1.157 2.743 -1.541
C 0.773 0.139 -0.418
C -0.130 -0.513 0.599
C -0.552 -2.008 0.382
C -1.497 -0.894 0.223
O -2.596 -0.539 -0.083
H 0.716 3.280 -0.052
H 0.510 -0.163 -1.430
H 1.811 -0.167 -0.257
H 0.035 -0.221 1.627
H -0.197 -2.501 -0.514
H -0.614 -2.633 1.260

Product (Å), 9 kJ/mol from the start
O 0.849 2.152 0.860
C 0.814 1.632 -0.373
S 0.705 2.530 -1.721
C 0.894 0.133 -0.320
C -0.208 -0.464 0.526
C -0.649 -1.943 0.241
C -1.506 -0.793 -0.076
O -2.535 -0.400 -0.542
H 0.788 3.113 0.763
H 0.848 -0.248 -1.337
H 1.863 -0.138 0.105
H -0.213 -0.172 1.567
H -0.159 -2.451 -0.579
H -0.890 -2.562 1.094

Bond lengths, start to saddle to product (Å; atoms in order): S3–H9 1.34, 1.64, 2.55; O1–H9 2.55, 1.34, 0.97


COC(CS(C)(=O)=O)OC → COC(C=S(C)(=O)O)OC ([1,3] hydrogen shift)

Start (Å)
C 0.001 0.861 -0.022
O 0.148 1.893 0.913
C 0.366 1.467 2.249
O -1.081 0.022 0.270
C -2.332 0.681 0.122
C 1.233 -0.022 -0.117
S 1.267 -1.035 -1.583
C 0.199 -2.395 -1.237
O 2.602 -1.546 -1.702
O 0.691 -0.274 -2.655
H -0.160 1.371 -0.974
H 0.331 2.362 2.861
H 1.344 0.998 2.367
H -0.408 0.772 2.575
H -2.412 1.524 0.806
H -2.455 1.036 -0.902
H -3.100 -0.052 0.350
H 1.337 -0.683 0.743
H 2.127 0.593 -0.209
H -0.793 -2.018 -1.014
H 0.607 -2.964 -0.407
H 0.202 -2.995 -2.144

Saddle point (Å), 263 kJ/mol above the start
C -0.114 0.902 -0.003
O 0.157 1.969 0.861
C 0.490 1.582 2.183
O -1.296 0.217 0.364
C -2.447 1.041 0.272
C 0.995 -0.112 -0.064
S 1.041 -1.065 -1.469
C 0.373 -2.693 -1.354
O 2.551 -1.274 -1.377
O 0.538 -0.440 -2.653
H -0.257 1.370 -0.980
H 0.515 2.494 2.772
H 1.472 1.109 2.217
H -0.257 0.904 2.597
H -2.395 1.873 0.974
H -2.556 1.437 -0.740
H -3.303 0.416 0.508
H 1.034 -0.774 0.801
H 2.449 -0.364 -0.605
H -0.708 -2.589 -1.301
H 0.767 -3.170 -0.461
H 0.666 -3.235 -2.249

Product (Å), 198 kJ/mol from the start
C -0.253 0.821 0.021
O -0.040 1.973 0.798
C 0.338 1.711 2.135
O -1.387 0.106 0.483
C -2.570 0.885 0.442
C 0.914 -0.109 -0.003
S 1.159 -0.944 -1.362
C 0.478 -2.575 -1.502
O 2.667 -1.450 -1.272
O 0.841 -0.261 -2.580
H -0.452 1.208 -0.981
H 0.327 2.666 2.650
H 1.345 1.292 2.184
H -0.363 1.027 2.619
H -2.537 1.702 1.162
H -2.722 1.306 -0.557
H -3.395 0.219 0.679
H 1.190 -0.651 0.892
H 3.175 -0.699 -0.931
H -0.596 -2.433 -1.576
H 0.729 -3.142 -0.611
H 0.871 -3.051 -2.397

Bond lengths, start to saddle to product (Å; atoms in order): C6–H19 1.09, 1.57, 2.51; O9–H19 2.65, 1.20, 0.97


CCOC1=CN(CC)O1 → CC/N=C/C(=O)OCC (ring opening)

Start (Å)
C -3.369 1.387 -0.333
C -2.269 0.536 0.243
O -1.360 0.217 -0.819
C -0.318 -0.474 -0.392
C 0.214 -1.032 0.701
N 1.217 -1.670 -0.139
C 2.593 -1.186 0.001
C 2.786 0.311 0.167
O 0.597 -0.935 -1.295
H -2.963 2.309 -0.743
H -4.086 1.641 0.447
H -3.891 0.853 -1.123
H -2.653 -0.395 0.662
H -1.718 1.068 1.024
H 0.021 -1.183 1.744
H 2.978 -1.726 0.868
H 3.132 -1.555 -0.872
H 2.324 0.673 1.083
H 3.850 0.534 0.211
H 2.358 0.853 -0.673

Saddle point (Å), 58 kJ/mol above the start
C -3.605 1.185 -0.138
C -2.347 0.477 0.291
O -1.458 0.448 -0.835
C -0.323 -0.193 -0.605
C 0.283 -0.755 0.479
N 1.220 -1.505 -0.264
C 2.619 -1.258 0.064
C 3.039 0.201 0.111
O 0.451 -0.494 -1.627
H -3.381 2.201 -0.455
H -4.306 1.226 0.694
H -4.075 0.657 -0.964
H -2.540 -0.550 0.605
H -1.856 1.005 1.112
H 0.316 -0.562 1.537
H 2.743 -1.734 1.046
H 3.221 -1.820 -0.647
H 2.492 0.748 0.876
H 4.102 0.275 0.332
H 2.848 0.672 -0.851

Product (Å), -266 kJ/mol from the start
C -3.784 0.600 0.323
C -2.307 0.297 0.303
O -1.872 0.481 -1.052
C -0.603 0.218 -1.439
C 0.378 -0.207 -0.375
N 1.538 -0.574 -0.728
C 2.461 -0.941 0.329
C 3.635 0.024 0.334
O -0.304 0.341 -2.590
H -3.964 1.620 -0.010
H -4.174 0.487 1.334
H -4.319 -0.078 -0.337
H -2.117 -0.730 0.617
H -1.765 0.977 0.961
H 0.074 -0.182 0.673
H 1.973 -0.960 1.312
H 2.816 -1.948 0.106
H 3.301 1.031 0.579
H 4.375 -0.284 1.070
H 4.104 0.051 -0.647

Bond lengths, start to saddle to product (Å; atoms in order): N6–O9 1.50, 1.86, 2.77